[1,6] hydrogen shift, calculated barrier and reaction energy (electronic energies, gas phase; closed-shell steps only; from a machine-learned potential)

(barrier, reaction energy; kcal/mol)
Cl[C@@H]1N=C=C2C=C[C@H]21 → ClC1=N[C]C2=CCC21: 46.3 ± 2.1, -2.2 ± 2.1
O=C(CO)OC1C=NCS1 → [O-]/C(=C\O)OC1C=[NH+]CS1: 63.8 ± 0.7, +53.7 ± 2.1
C=NN/C(C)=C/N → C/N=[NH+]\[C-](C)C=N: 68.5 ± 0.5, +11.3 ± 0.5
NC1C[O+]=C(C#CCl)C[Si-]1Cl → NC1=[Si](Cl)CC(=C=CCl)OC1: 32.0 ± 0.8, -13.4 ± 0.8